Calculated reactions (gas phase, no zero-point energy; relative to separate molecules; products apart, ions in contact; closed-shell steps only; from a machine-learned potential)

reactant: CC(=O)C[N:1]1[CH2:2][O:3][CH:4]1F
product: CC(=O)C[N:1]=[CH2:2].F[CH:4]=[O:3]
bonds: broken N1–C4, C2–O3
barrier: 159 ± 3 kJ/mol
reaction energy: -14 ± 3 kJ/mol

reactant: CC(=O)C[N:1]1[CH2:2][O:3][CH:4]1F
product: CC(=O)C/[N:1]=[CH:4]\F.[CH2:2]=[O:3]
bonds: broken N1–C2, O3–C4
barrier: 196 ± 3 kJ/mol
reaction energy: 35 ± 3 kJ/mol

reactant: CC(=O)C[N:1]1[CH2:2][O:3][CH:4]1F
product: CC(=O)C/[N:1]=[CH:4]/F.[CH2:2]=[O:3]
bonds: broken N1–C2, O3–C4
barrier: 243 ± 3 kJ/mol
reaction energy: 38 ± 3 kJ/mol


reactant: C1N[S:4][CH:3]1[NH2:2].C[n+]1scc[c-:1]1
product: C(N[S-:4])[CH:3]=[NH:2].C[n+]1scc[cH:1]1
bonds: broken N2–H5, C3–S4; formed C1–H5
barrier: 44 ± 3 kJ/mol
reaction energy: -25 ± 3 kJ/mol

reactant: C[n+]1scc[c-:1]1.NC1C[NH:2]S1
product: CN1SC=C[C@H:1]1[N:2]1C[C@H](N)S1
bonds: broken N2–H3; formed C1–N2, C1–H3
barrier: 78 ± 9 kJ/mol
reaction energy: -130 ± 3 kJ/mol


reactant: COC[C@@:1]1([F:2])N[NH:3][C@@H]1C
product: COC[C:1]1=[NH+][N-:3]C1C.[FH:2]
bonds: broken C1–F2, N3–H4; formed F2–H4
barrier: 174 ± 3 kJ/mol
reaction energy: 154 ± 3 kJ/mol

reactant: CO[CH2:1][C@@:2]1([F:3])NN[C@@H]1C
product: CO/[CH:1]=[C:2]1/NNC1C.[FH:3]
bonds: broken C1–H4, C2–F3; formed F3–H4
barrier: 195 ± 3 kJ/mol
reaction energy: 84 ± 3 kJ/mol

reactant: COC[C@@]1(F)N[NH:1][C@@H:2]1[CH3:3]
product: COCC1(F)N[NH:1][CH2:3][CH2:2]1
bonds: broken N1–C2, C3–H4; formed N1–C3, C2–H4
barrier: 477 ± 9 kJ/mol
reaction energy: -82 ± 3 kJ/mol